[1,4] hydrogen shift: 6 computed examples (electronic energies, gas phase; closed-shell steps only; from a machine-learned potential)

(barrier, reaction energy; kcal/mol)
NNC(=C=S)ON>>N=[NH+]/C(=C/[S-])ON  28 ± 1  -4 ± 1
CCCC(=C=S)NNC>>CCCC(=C\[S-])/[NH+]=N/C  31 ± 2  -11 ± 1
CC/C(C)=C(\N)C(O)C=O>>CC[C@@H](C)C(=[NH2+])[C@@H]([O-])C=O  55 ± 1  +46 ± 1
C=C(NC)/C(=C\C)OC>>C=[O+][C-](CC)C(=C)NC  62 ± 1  +47 ± 1
O=C=C1CCN2CN2C1=O>>O=C=C1CCN2[CH-][N+]2=C1O  73 ± 1  +60 ± 1
CC1=CNP2CN=C12>>CC1=CN=P2=C1NC2  75 ± 1  +1 ± 1